Calculated start, saddle point and product (gas phase, no zero-point energy; ±0.5 kcal/mol)

C=COC/C=C\Cl → C=CC(Cl)CC=O ([3,3] sigmatropic shift)

Start (Å)
C -2.17 0.57 -0.15
C -0.97 1.11 -0.31
C 0.15 0.55 -1.13
O 1.29 0.27 -0.33
C 1.12 -0.80 0.50
C 2.00 -1.10 1.45
Cl -2.69 -0.89 -0.91
H -2.93 1.01 0.47
H -0.76 2.02 0.23
H -0.17 -0.35 -1.66
H 0.49 1.28 -1.86
H 0.25 -1.41 0.31
H 1.85 -1.98 2.06
H 2.87 -0.48 1.63

Saddle point (Å), 32.0 kcal/mol above the start
C -1.20 0.24 0.50
C -0.55 1.17 -0.27
C 0.09 0.82 -1.45
O 1.56 -0.17 -0.74
C 1.10 -1.07 0.05
C 0.67 -0.76 1.33
Cl -2.04 -1.10 -0.23
H -1.60 0.48 1.47
H -0.22 2.07 0.25
H -0.31 0.01 -2.05
H 0.68 1.55 -1.98
H 0.85 -2.05 -0.36
H 0.29 -1.55 1.97
H 0.99 0.16 1.79

Product (Å), -17.7 kcal/mol from the start
C -0.76 -0.02 0.61
C -0.45 1.06 -0.39
C -0.77 1.08 -1.68
O 2.69 -0.85 0.27
C 1.50 -1.08 0.22
C 0.52 -0.58 1.24
Cl -1.72 -1.36 -0.11
H -1.39 0.38 1.39
H 0.13 1.88 0.04
H -1.33 0.28 -2.13
H -0.46 1.91 -2.30
H 1.09 -1.69 -0.60
H 0.25 -1.41 1.90
H 1.00 0.19 1.83

Bond lengths, start to saddle to product (Å; atoms in order): C3–O4 1.42, 1.90, 4.41; C1–C6 4.78, 2.27, 1.53